Ring opening, calculated reaction energy (gas phase, no zero-point energy; ±0.6 kcal/mol)

reaction energy in kcal/mol
CCN1C(C)C1(C)C>>C/C=[N+](/CC)[C-](C)C  28
CCCC1(C)N=CN1>>CCC/C(C)=N\C=N  -11
CN1[C@@H]2CC[C@@]21F>>C[N+]1=CCC[C-]1F  -2
CC(CN)C1=NCC1>>C=NC(=C)C(C)CN  -1
C=NCSC1=CC=C=NS1>>C=NCSC(=S)/C=C\C#N  -43